Lowest calculated barriers found (gas phase, no zero-point energy; products apart; from a machine-learned potential, ±0.6 kcal/mol)

From C/C=C([SiH3])/C=N\CF
1. C=N/C=C(/[SiH3])C(C)F; activation energy 38 kcal/mol   ΔE = -3 kcal/mol  ([1,5] shift of a group)

* * *

From CC(O)/C(=C\N)N(C)C
1. C/C=C(/C=N)N(C)C.O; activation energy 41 kcal/mol   ΔE = +9 kcal/mol  (loss of water)
2. C/C=C(\C=N)N(C)C.O; activation energy 43 kcal/mol   ΔE = +8 kcal/mol  (loss of water)
3. C[C@@H](O)[C@H](C=N)N(C)C; activation energy 60 kcal/mol   ΔE = -1 kcal/mol
4. C.CN(C)/C(C=N)=C\O; activation energy 62 kcal/mol   ΔE = +12 kcal/mol  (loss of methane)
5. C=C/C(=C\N)N(C)C.O; activation energy 69 kcal/mol   ΔE = +12 kcal/mol  (loss of water)
6. C.CN(C)/C(C=N)=C/O; activation energy 78 kcal/mol   ΔE = +16 kcal/mol  (loss of methane)
7. C.CN(C)/C(C=O)=C/N; activation energy 83 kcal/mol   ΔE = +3 kcal/mol  (loss of methane)
8. CC=O.CN(C)/C=C/N; activation energy 90 kcal/mol   ΔE = +15 kcal/mol  (loss of acetaldehyde)
9. CCO.CN(C)[C]C=N; activation energy 91 kcal/mol   ΔE = +50 kcal/mol  (loss of ethanol)